Calculated barriers (gas phase, electronic energies; closed-shell steps only; machine-learned potential, ±0.6 kcal/mol)

CC(C)(N)/C=C/O

| product | barrier (kcal/mol) |
|---|---|
| CC(C)(N)CC=O | 59.7 |
| CC(C)=CC=O.N | 59.9 |
| C=C(C)/C=C/O.N | 73.0 |
| C#CC(C)(C)N.O | 82.6 |
| CC1(C)NC1CO | 82.9 |

CC(C)=C=NC(=O)S

| product | barrier (kcal/mol) |
|---|---|
| CC(C)C#N.O=C=S | 21.7 |
| CC(C)=C=NC(O)=S | 32.9 |
| CC1=C(/N=C(\O)S)C1 | 50.1 |

CC1C(CO)=C1N(C)C

| product | barrier (kcal/mol) |
|---|---|
| C[C@@H]1C(=[N+](C)C)[C@H]1C[O-] | 55.8 |
| C[C@@H]1C(=[N+](C)C)[C@@H]1C[O-] | 55.9 |
| C[C@@H]1[C@@H](N(C)C)[C@@]12CO2 | 78.3 |
| C.CN(C)C1=CC/1=C\O | 82.4 |

CN[C@@]1(O)CCC[C@@H]1C

| product | barrier (kcal/mol) |
|---|---|
| CC1CCCC1=O.CN | 38.8 |
| C/N=C1/CCCC1C.O | 49.6 |
| C/N=C1\CCCC1C.O | 51.5 |
| CCCC(C)C(=O)NC | 68.7 |
| CCCC(C)/C(O)=N/C | 92.1 |
| CCCCC/C(O)=N\C | 92.3 |